Calculated barriers (gas phase, no zero-point energy; closed-shell steps only)

product, barrier (kcal/mol)

From C=COC#CC(=O)[SiH3]
O=C([SiH3])C1=[C-][O+]=CC1	40.9 ± 0.6
C=COC=C=C1O[SiH2]1	42.5 ± 0.6
C=COC#C[SiH3].[C-]#[O+]	43.6 ± 0.6
C=COC1[SiH2]C1=C=O	50.4 ± 0.7

---

From C=C(Cl)C(=O)CN(C)[SiH3]
C/C(Cl)=C1/CN(C)[SiH2]O1	38.8 ± 0.6
C=C(Cl)C1CN(C)[SiH2]O1	49.5 ± 0.6
C/N=C/C(O[SiH3])=C(\C)Cl	52.8 ± 0.6
C=C(Cl)/C(O)=C\N(C)[SiH3]	66.5 ± 0.6
C#CC(=O)CN(C)[SiH3].Cl	81.0 ± 0.6

---

From C=C(S[C@H](O)F)[C@@]1(O)CO1
C=C1S[C@@H](F)O[C@]1(O)CO	33.0 ± 0.7
CC(=S)C1(O)CO1.O=CF	34.1 ± 0.7
C=C(SC(O)F)C(=O)CO	40.7 ± 0.7
C=C(SC=O)C1(O)CO1.F	42.0 ± 0.7
C=C(S[C@H](O)F)[C@H](O)C=O	54.3 ± 0.8
C/C(SC(O)F)=C(/O)C=O	64.9 ± 2.1

---

From CCC(F)(COC)N=N
C/C=C(\COC)N=N.F	63.3 ± 0.6
CC/C(=C\OC)N=N.F	64.8 ± 0.7
CCC(CF)(N=N)OC	75.5 ± 0.6
C=O.CC/C(F)=N\NC	87.2 ± 0.7

---

From [C-]#[N+]CCCO
N#CCCCO	39.4 ± 0.4
C1=NCCCO1	53.0 ± 0.5
OCCC1C=N1	64.0 ± 0.4
O.[C-]#[N+]CC=C	69.9 ± 0.4
C#N.C=CCO	80.0 ± 2.1
C=C.N#CCO	86.4 ± 0.4

---

From [C-]#[N+]CP(C)C
CP(C)CC#N	38.8 ± 0.4
CP1CC=NC1	58.2 ± 0.5
CP(C)C1C=N1	64.1 ± 0.4
CP(C)C1=NC1	64.2 ± 0.4
C=NC#P(C)C	66.2 ± 0.5
[C-]#[N+]P(=C)(C)C	67.2 ± 0.4
[C-]#[N+]P(C)CC	81.1 ± 0.4

---

From CCN1[C]C=CC1=O
CCN=C=CC=C=O	27.1 ± 0.6
C=C.OC1=CC=C=N1	79.5 ± 2.1
CCN1C#CCC1=O	86.0 ± 2.1
CCN1[C]C=C=C1O	91.2 ± 2.1

---

From CS[C@]1(C)CC[C@@H]2[C@@H](C)[C@@H]21
CC1=CC[C@@H]2[C@@H](C)[C@H]12.CS	72.5 ± 2.1
CCC1=CCCC1(C)SC	75.2 ± 2.1